Computed activation energies (gas phase, no zero-point energy; machine-learned potential, ±0.5 kcal/mol)

reaction, barrier (kcal/mol)
C=C(C)CC(O)F -> C=C(C)C.O=CF | 41.1
C=C(C)CC(O)F -> C=C(C)CC=O.F | 44.4
C=C(C)CC(O)F -> C=C(C)/C=C/O.F | 55.9
C=C(C)CC(O)F -> C[C@H]1CO[C@@H](F)C1 | 76.7
C=C(C)CC(O)F -> C[C@H]1CO[C@H](F)C1 | 78.7
C=C(CC([O-])CCO)OC(F)(F)F -> OCCC1C[C-](OC(F)(F)F)CO1 | 25.2
C=C(CC([O-])CCO)OC(F)(F)F -> C=C=C.O=CCCO.[O-]C(F)(F)F | 39.3
C=C(CC([O-])CCO)OC(F)(F)F -> C=C([O-])CC(CCO)OC(F)(F)F | 57.2